Calculated reaction path (electronic energies, gas phase; ±0.6 kcal/mol)

C[C@@]12CO[C@@](Cl)(CO1)O2 → CC(=O)COC1(Cl)CO1

Reactant (Å):
C -1.94 0.40 -0.72
C -0.58 0.07 -0.20
C -0.19 -1.40 -0.01
O 0.90 -1.28 0.93
C 0.98 0.10 1.16
Cl 1.77 0.44 2.66
C 1.57 0.78 -0.08
O 0.44 0.69 -0.97
O -0.35 0.56 1.12
H -2.04 0.00 -1.73
H -2.70 -0.05 -0.09
H -2.07 1.48 -0.75
H 0.15 -1.85 -0.93
H -0.99 -1.98 0.44
H 2.42 0.22 -0.47
H 1.82 1.82 0.10

Transition state (Å), 61.0 kcal/mol above it:
C -2.47 0.49 -0.45
C -1.18 0.37 0.32
C -0.45 -0.94 0.12
O 0.61 -1.07 1.09
C 1.64 -0.34 0.93
Cl 2.77 -0.53 2.18
C 2.03 0.39 -0.36
O 1.68 -0.40 -1.38
O -0.73 1.24 1.02
H -2.30 0.22 -1.49
H -3.21 -0.20 -0.04
H -2.83 1.51 -0.38
H 0.07 -0.91 -0.87
H -1.09 -1.80 0.28
H 3.11 0.56 -0.25
H 1.55 1.39 -0.29

Product (Å), at +24.8 kcal/mol:
C -2.51 0.60 -0.40
C -1.20 0.46 0.32
C -0.48 -0.86 0.10
O 0.59 -1.08 0.99
C 1.82 -0.61 0.60
Cl 2.98 -1.11 1.81
C 2.09 0.57 -0.19
O 2.20 -0.79 -0.72
O -0.73 1.33 1.02
H -2.41 0.30 -1.44
H -3.24 -0.07 0.06
H -2.86 1.62 -0.33
H -0.15 -0.92 -0.94
H -1.18 -1.67 0.26
H 3.03 1.08 -0.07
H 1.27 1.14 -0.61

Changing bonds at start, saddle and product (Å; atoms numbered as listed): C2-O8 1.43, 3.41, 3.77; C5-O9 1.41, 2.85, 3.23; C5-O8 2.27, 2.31, 1.39


N#C[C@]1(N)C[C@@H]1O → N#CC(=N)CCO

Reactant (Å):
N -1.74 -2.17 0.59
C -0.88 -1.41 0.45
C 0.17 -0.46 0.18
N 1.46 -1.05 -0.01
C 0.09 0.88 0.88
C -0.27 0.80 -0.57
O -1.61 1.01 -0.85
H 2.19 -0.37 0.11
H 1.55 -1.46 -0.93
H -0.74 1.03 1.56
H 1.03 1.33 1.16
H 0.45 1.17 -1.29
H -1.89 0.38 -1.52

Transition state (Å), 49.0 kcal/mol above it:
N -1.18 -3.01 0.83
C -0.56 -2.03 0.74
C 0.23 -0.86 0.69
N 1.44 -0.80 0.11
C -0.29 0.52 0.77
C -0.10 0.92 -0.72
O -0.48 2.21 -0.97
H 1.30 0.16 -0.56
H 1.76 -1.65 -0.33
H -1.34 0.58 1.08
H 0.32 1.16 1.40
H -0.52 0.18 -1.40
H -0.77 2.29 -1.88

Product (Å), at -12.1 kcal/mol:
N -1.13 -2.83 -0.04
C -0.38 -1.99 0.25
C 0.56 -0.94 0.61
N 1.77 -1.20 0.90
C 0.03 0.46 0.60
C -0.35 0.91 -0.80
O -0.92 2.20 -0.66
H 0.54 0.93 -1.43
H 1.95 -2.20 0.85
H -0.86 0.51 1.23
H 0.80 1.11 1.01
H -1.07 0.21 -1.24
H -1.14 2.53 -1.54

Bond lengths, start to saddle to product (Å; atoms in order): C3-C6 1.52, 2.29, 2.50; N4-H8 1.01, 1.18, 3.40; C6-H8 2.81, 1.60, 1.09